Computed reactions, easiest found (electronic energies, gas phase; products apart; closed-shell steps only)

product, barrier, reaction energy (kcal/mol)

Start: CC1(C(Cl)OCl)CC1
C/C=C(/C)C(Cl)OCl	68.8 ± 2.1	-3.8 ± 0.6
C=C(CC)C(Cl)OCl	79.7 ± 2.1	-2.4 ± 0.6

Start: C#C[C@@H](OC)[C@@](C)(Br)CC
C=C=CC(C)(Br)CC.C=O	49.0 ± 0.7	+7.5 ± 0.7
Br.C#CC(OC)C(=C)CC	49.4 ± 0.7	+24.0 ± 0.7
COC1=CC[C@H](C)[C@]1(C)Br	74.3 ± 0.7	-38.1 ± 0.7
CCC1(Br)CCC=C1OC	77.5 ± 0.7	-37.0 ± 0.7

Start: COC(Cc1cccs1)(OC)B(O)O
COC1(OC)CC2(CC=CS2)OB1O	59.2 ± 1.0	+13.0 ± 1.0
COC1(OC)C[C@@H]2SC=C[C@H]2OB1O	71.7 ± 1.0	+16.2 ± 1.0